Addition, calculated barrier (electronic energies, gas phase; relative to separate molecules)

(barrier; kJ/mol)
CN1BC1C#N.OC(O)=CF | CN1B[C@@H]1C(=N)[C@@H](F)C(=O)O | 67 ± 3
N#COC1=NC1.SN1CCSC1 | [C](NSN1CCSC1)OC1=NC1 | 206 ± 9
C=C(N)NO.O=C=CNS | C=C(N)NOC(=O)CNS | 152 ± 3
C[Si]1(O)CC1=S.OC(=S)C1C=C1 | C[Si@@]1(O)C=C1SS[C@@H](O)C1C=C1 | 96 ± 4
C=C1SC12CN2.OCC1C=NC1 | C[C@@]1([C@@H]2N=C[C@@H]2CO)S[C@@]12CN2 | 132 ± 4
Br[C@@H]1S[C@@H]2C[C@H]12.O=C=C1N=N1 | O=CC1=NN1[C@]12C[C@H]1S[C@H]2Br | 218 ± 3
C=C/N=C/CO.CC1C=CC1=N | CC1=C[C@@H]([C@H](C)/N=C/CO)C1=N | 204 ± 9
C=NC(C)N=S.CC(=S)P1CC1 | C=C(SCNC(C)N=S)P1CC1 | 84 ± 9
C/C(Cl)=N/O.NC(O)CO | C[C@@](Cl)(NO)OC[C@H](N)O | 225 ± 3
CC1=C(CN)N1.N=C/C(O)=C\O | CC1=[NH+][C@@]1(CN)[C@@H](O)/C(O)=C/[NH-] | 22 ± 4
ClC1=CNOC1.O=C(O)/C=C/S | O=C(/C=C/S)OC1(Cl)CNOC1 | 159 ± 4
C=C(O)C=S.FC#CS | O=C(C=S)C/C(S)=C/F | 136 ± 3
C/C=C(/N)NC.CC(=C=O)CF | C/N=C(\N)[C@@H](C)[C@@](C)(C=O)CF | 179 ± 4
C=NC(C)N=S.CC(=S)P1CC1 | C/C(N=S)=N/CSC(C)P1CC1 | 75 ± 9
C=C(CCl)PC.O=c1oc(=O)c(=O)os1 | CP/C(=C\Cl)CC1(O)OC(=O)C(=O)OS1 | 118 ± 4
C/N=N\S.Cc1cc(=S)n(N)o1 | C=NN(S)C1(C)CC(=S)N(N)O1 | 183 ± 4
C=C(O)CN.S=C1CCCP1 | NCC(=O)CC1(S)CCCP1 | 64 ± 3
C1=CCC=NN=1.CC1C=CN=N1 | C[C@@H]1[N-]N=C[C@H]1C1=CCC=[N+]=N1 | 22 ± 4
BCN/C=C/O.OCSC#CS | BCNC(CO)C(=C=S)SCO | 23 ± 4
FC1C=NCC1.O=C1OCC1=S | OC1(N2C=C(F)CC2)OCC1=S | 181 ± 4
NC(=S)CCCl.O=C1CC=C1Cl | N=C(CCCl)SC1(Cl)CCC1=O | 177 ± 4